Calculated reactions (gas phase, no zero-point energy; products apart; closed-shell steps only)

C=C=[N:1]/C(=N/O)C(=O)[CH3:2] → C=C=[NH+:1]/C(=N/O)C([O-])=[CH2:2] ([1,4] hydrogen shift): broken C2-H3; formed N1-H3; activation energy 239 ± 3 kJ/mol   reaction energy 222 ± 3 kJ/mol

C[C:3](=O)/[C:2](N=C=[CH2:1])=N\O → C[CH:3]=O.ON=[C:2]=NC#[CH:1] (loss of acetaldehyde): broken C1-H4, C2-C3; formed C3-H4; activation energy 403 ± 3 kJ/mol   reaction energy 218 ± 3 kJ/mol

* * *

CNC[C:2](C#[CH:1])([SiH2]C)[O:3][CH3:4] → CNC[C:2](=C=[CH2:1])[SiH2]C.[O:3]=[CH2:4] (loss of formaldehyde): broken C2-O3, C4-H5; formed C1-H5; activation energy 178 ± 3 kJ/mol   reaction energy 9 ± 3 kJ/mol

CNC[C:2](C#[CH:1])(OC)[SiH2:3][CH3:4] → CNC[C:2](=C=[CH2:1])OC.[SiH2:3]=[CH2:4] (fragmentation): broken C2-Si3, C4-H5; formed C1-H5; activation energy 245 ± 3 kJ/mol   reaction energy 198 ± 3 kJ/mol

CO[C:3](CN[CH3:4])([C:2]#[CH:1])[SiH2:5]C → CO[C:3]1=[C:2]([SiH2:5]C)[CH2:1][CH2:4]NC1 (rearrangement): broken C3-Si5, C4-H6; formed C1-C4, C1-H6, C2-Si5; activation energy 301 ± 9 kJ/mol   reaction energy -167 ± 3 kJ/mol

CNCC([SiH2][CH3:4])([C:2]#[CH:1])[O:3]C → CNCC12[SiH2][CH2:4][CH2:1][C-:2]1[O+:3]2C (rearrangement): broken C4-H5; formed C1-C4, C1-H5, C2-O3; activation energy 348 ± 9 kJ/mol   reaction energy 195 ± 3 kJ/mol

C#C[C:1](OC)([SiH2]C)[CH2:2][NH:3]C → C#C[CH:1](OC)[SiH2]C.C[N:3]=[CH2:2] (fragmentation): broken C1-C2, N3-H4; formed C1-H4; activation energy 411 ± 3 kJ/mol   reaction energy 88 ± 3 kJ/mol